Computed reactions and their energies (electronic energies, gas phase; products apart; ±3 kJ/mol)

Reactions of CC[C@@H]([C@H](N)O)[C@H](O)P
→ CC[C@@H](C=N)[C@H](O)P.O: ΔE = 50 kJ/mol  (loss of water)

---

Reactions of CN(S)CCOC(=O)CCl
→ C=CN(C)S.O=C(O)CCl: ΔE = 47 kJ/mol
→ CN(CCO)SC(=O)CCl: ΔE = 29 kJ/mol
→ CN1CCOS1.O=CCCl: ΔE = 150 kJ/mol
→ C=COC(=O)CCl.CNS: ΔE = 99 kJ/mol

---

Reactions of C=C(CCO)SC(=O)OC
→ C=C(C)SC(=O)OC.C=O: ΔE = 89 kJ/mol  (loss of formaldehyde)
→ C=C(S)CCOC(=O)OC: ΔE = -10 kJ/mol
→ C#CCCO.COC(O)=S: ΔE = 181 kJ/mol
→ C=C=CCO.COC(O)=S: ΔE = 184 kJ/mol
→ C=CC(=C)SC(=O)OC.O: ΔE = 55 kJ/mol  (loss of water)